Calculated barriers for different R in [R]CC(=O)Cl with methoxymethyl cation (substitution at carbon) (gas phase, electronic energies; relative to the pair in contact; products in contact; closed-shell steps only; lowest routes found; ±3 kJ/mol)

R = 2-hydroxyethyl: C=[O+]C.O=C(Cl)CCCO → C/[O+]=C(\Cl)CCCO.C=O

| R | barrier (kJ/mol) | reaction energy (kJ/mol) |
|---|---|---|
| vinyl | 88 | 10 |
| ethynyl | 93 | 18 |
| carboxy | 208 | 25 |
| allyl | 209 | 12 |
| ethyl | 211 | -1 |
| hydroxy | 211 | 21 |
| 2-hydroxyethyl | 212 | 27 |
| H | 220 | 20 |
| isopropenyl | 222 | 27 |
| dimethylamino | 241 | 30 |